Computed reactant, transition state and product (gas phase, electronic energies; ±0.6 kcal/mol)

C[C@@H]1C[C@H](CO)PN1 → C=C1CC(C)NP1.O (loss of water)

Reactant (Å):
C -0.996 -1.048 -2.061
C -0.971 -0.672 -0.593
C -0.235 0.639 -0.313
C 0.224 0.664 1.162
C 1.673 1.103 1.306
O 1.890 2.430 0.851
P -0.010 -1.076 1.797
N -0.222 -1.642 0.202
H -1.507 -0.281 -2.642
H -1.522 -1.990 -2.215
H 0.020 -1.154 -2.437
H -2.002 -0.583 -0.221
H 0.646 0.660 -0.963
H -0.856 1.498 -0.560
H -0.399 1.335 1.754
H 1.966 1.101 2.354
H 2.323 0.398 0.775
H 1.719 2.455 -0.093
H -1.368 -0.854 2.191
H -0.505 -2.605 0.094

Transition state (Å), 69.2 kcal/mol above it:
C -0.991 -1.456 -2.028
C -0.931 -0.864 -0.634
C -0.120 0.438 -0.563
C 0.439 0.560 0.858
C 1.721 1.156 1.056
O 1.100 2.644 1.829
P 0.018 -0.937 1.788
N -0.263 -1.766 0.307
H -1.456 -0.756 -2.723
H -1.574 -2.377 -2.039
H 0.016 -1.682 -2.379
H -1.952 -0.646 -0.287
H 0.702 0.378 -1.284
H -0.755 1.278 -0.854
H 0.233 1.855 1.535
H 2.342 0.835 1.880
H 2.261 1.575 0.214
H 1.117 3.387 1.211
H -1.328 -0.571 2.112
H -0.710 -2.669 0.390

Product (Å), at +7.8 kcal/mol:
C -1.104 -1.481 -2.031
C -0.730 -0.849 -0.708
C 0.431 0.141 -0.813
C 1.077 0.237 0.555
C 1.996 1.137 0.915
O -0.477 2.816 2.410
P 0.445 -1.108 1.626
N -0.232 -1.846 0.241
H -1.437 -0.723 -2.740
H -1.914 -2.200 -1.905
H -0.244 -2.001 -2.451
H -1.601 -0.323 -0.290
H 1.162 -0.255 -1.522
H 0.103 1.116 -1.174
H 0.090 2.280 1.850
H 2.456 1.118 1.892
H 2.319 1.914 0.233
H -0.965 3.372 1.802
H -0.660 -0.330 2.099
H -0.842 -2.634 0.398

Bond lengths, start to saddle to product (Å; atoms in order): C4–H15 1.09, 1.48, 2.61; C5–O6 1.42, 1.79, 3.34; O6–H15 2.69, 1.21, 0.96


CCC(N)(NN)OC → CCC(=N)NN.CO (loss of methanol)

Reactant (Å):
C 1.810 -1.148 -0.632
C 1.326 0.263 -0.331
C -0.012 0.320 0.398
N -0.367 1.695 0.620
N 0.111 -0.346 1.673
N -1.068 -0.313 2.474
O -1.035 -0.412 -0.318
C -1.337 0.037 -1.619
H 2.713 -1.115 -1.238
H 1.055 -1.717 -1.173
H 2.054 -1.688 0.281
H 1.233 0.828 -1.262
H 2.044 0.793 0.292
H -1.330 1.775 0.914
H -0.243 2.244 -0.216
H 0.302 -1.322 1.500
H -1.894 -0.362 1.887
H -1.067 0.567 2.970
H -2.198 -0.535 -1.953
H -0.511 -0.137 -2.314
H -1.597 1.098 -1.637

Transition state (Å), 38.2 kcal/mol above it:
C 1.951 -1.007 -0.528
C 1.465 0.409 -0.254
C 0.331 0.501 0.715
N -0.412 1.629 0.815
N 0.184 -0.447 1.617
N -1.008 -0.604 2.348
O -1.691 -0.195 -0.299
C -1.683 0.075 -1.648
H 2.680 -0.996 -1.335
H 1.113 -1.633 -0.834
H 2.436 -1.454 0.339
H 1.094 0.851 -1.179
H 2.275 1.046 0.107
H -1.372 1.253 0.579
H -0.145 2.297 0.106
H 0.665 -1.315 1.458
H -1.737 -0.627 1.629
H -1.130 0.239 2.899
H -2.688 0.089 -2.095
H -1.100 -0.659 -2.233
H -1.242 1.070 -1.893

Product (Å), at -3.6 kcal/mol:
C 2.516 -0.659 -0.992
C 2.284 0.486 -0.007
C 0.870 0.482 0.511
N -0.118 1.108 -0.027
N 0.663 -0.324 1.585
N -0.559 -0.368 2.270
O -2.721 0.020 0.205
C -3.310 -0.103 -1.071
H 3.541 -0.649 -1.355
H 1.849 -0.569 -1.847
H 2.329 -1.622 -0.520
H 2.462 1.442 -0.498
H 2.987 0.413 0.825
H -1.875 0.495 0.098
H 0.205 1.642 -0.824
H 1.454 -0.596 2.139
H -1.243 -0.823 1.675
H -0.893 0.585 2.377
H -4.276 -0.586 -0.947
H -2.705 -0.719 -1.742
H -3.472 0.870 -1.541

Changing bonds at start, saddle and product (Å; atoms numbered as listed): C3–O7 1.45, 2.37, 3.63; N4–H14 1.01, 1.06, 1.87; O7–H14 2.53, 1.72, 0.98


C=NN1[SiH2]CNC1=C=O → C#N.O=CC1=N[SiH2]CN1 (loss of hydrogen cyanide)

Reactant (Å):
C -0.999 -1.675 -1.875
N -0.771 -1.760 -0.621
N -0.092 -0.751 0.010
Si -0.052 -0.639 1.747
C 0.435 1.184 1.681
N -0.068 1.559 0.339
C 0.218 0.504 -0.573
C 1.043 0.641 -1.618
O 1.509 0.812 -2.681
H -0.696 -0.834 -2.493
H -1.544 -2.492 -2.320
H -1.371 -0.908 2.340
H 0.965 -1.496 2.381
H 1.521 1.304 1.769
H -0.049 1.797 2.438
H 0.281 2.453 0.022

Transition state (Å), 21.6 kcal/mol above it:
C -1.762 -0.806 -1.270
N -1.479 -1.261 -0.152
N 0.592 -1.095 -0.124
Si 0.469 -0.845 1.614
C 0.117 1.010 1.459
N 0.520 1.299 0.059
C 0.836 0.099 -0.639
C 0.965 0.135 -2.024
O 1.486 0.191 -3.063
H -0.967 -0.345 -1.927
H -2.779 -0.812 -1.653
H -0.510 -1.674 2.320
H 1.807 -1.063 2.208
H 0.715 1.609 2.144
H -0.932 1.266 1.605
H 1.250 1.991 -0.012

Product (Å), at -48.6 kcal/mol:
C -2.549 -0.814 -0.401
N -2.643 0.157 0.219
N 0.744 -1.175 -0.335
Si 0.537 -1.088 1.402
C 0.339 0.807 1.469
N 0.598 1.116 0.066
C 0.745 0.049 -0.752
C 0.945 0.360 -2.207
O 0.956 1.492 -2.629
H 1.086 -0.521 -2.851
H -2.449 -1.712 -0.971
H -0.637 -1.840 1.882
H 1.726 -1.583 2.124
H 1.068 1.298 2.113
H -0.666 1.117 1.754
H 0.530 2.037 -0.332

Changing bonds at start, saddle and product (Å; atoms numbered as listed): C1–H10 1.09, 1.13, 4.39; N2–N3 1.37, 2.08, 3.68; C8–H10 2.44, 1.99, 1.10